Reactions found by calculation (electronic energies, gas phase; products apart; closed-shell steps only; ±0.7 kcal/mol)

CC[C@H](C)[C@H](C)[O:1][CH2:2][NH2:3]>>CC[C@H](C)[C@H](C)[OH:1].[CH2:2]=[NH:3]
broken O1-C2, N3-H4; formed O1-H4
activation energy 57.8 kcal/mol; energy change 18.3 kcal/mol

CC[C@H](C)[C@H:1](C)[O:2][CH2:3]N>>CCC(C)[C:1](C)=[O:2].N[CH3:3]
broken C1-H4, O2-C3; formed C3-H4
activation energy 68.4 kcal/mol; energy change 4.3 kcal/mol

CC[C@H:1](C)[C@H:2](C)[O:3]CN>>CC/[C:1](C)=[CH:2]\C.NC[OH:3]
broken C1-H4, C2-O3; formed O3-H4
activation energy 71.7 kcal/mol; energy change 14.8 kcal/mol

CC[C:2](N=[CH2:1])(OC)[CH2:3][CH2:4]C>>CC/[C:2](=N\[CH3:1])OC.C[CH:4]=[CH2:3]
broken C2-C3, C4-H5; formed C1-H5
activation energy 52.8 kcal/mol; energy change 13.4 kcal/mol

CC[C:2](N=[CH2:1])(OC)[CH2:3][CH2:4]C>>CC/[C:2](=N/[CH3:1])OC.C[CH:4]=[CH2:3]
broken C2-C3, C4-H5; formed C1-H5
activation energy 55.0 kcal/mol; energy change 17.2 kcal/mol

CCC[C:2](CC)(N=[CH2:1])[O:3]C>>CCC/[C:2](CC)=N\[CH2:1][O:3]C
broken C2-O3; formed C1-O3
activation energy 63.9 kcal/mol; energy change -0.8 kcal/mol